Lowest calculated barriers found (gas phase, electronic energies; products apart; closed-shell steps only)

C=C(C)c1ncccc1CC#N
- CC(C)=c1nccc/c1=C/C#N: barrier 1.88 ± 0.04 eV   reaction energy 0.78 ± 0.04 eV  ([1,5] hydrogen shift)
- C=c1cccn/c1=C(\C)CC#N: barrier 1.89 ± 0.04 eV   reaction energy 0.95 ± 0.04 eV  ([1,5] shift of a group)
CC(=O)Nc1cccnc1ON=O
- C/C(O)=N\c1cccnc1ON=O: barrier 1.97 ± 0.04 eV   reaction energy 0.50 ± 0.04 eV  ([1,3] hydrogen shift)
- C=C=O.Nc1cccnc1ON=O: barrier 3.47 ± 0.04 eV   reaction energy 1.69 ± 0.04 eV  (loss of ketene)
- C.O=C=Nc1cccnc1ON=O: barrier 3.77 ± 0.04 eV   reaction energy 0.71 ± 0.04 eV  (loss of methane)
- CC(=O)/N=C1/CC=CN=C1ON=O: barrier 4.12 ± 0.04 eV   reaction energy 1.57 ± 0.04 eV  (hydrogen shift)
CN(C)c1cccnc1
- C=NC.c1ccncc1: barrier 4.12 ± 0.09 eV   reaction energy 0.75 ± 0.03 eV
[N-]=[N+]=Cc1ncccc1C=O
- N#N.c1cnc2cocc2c1: barrier 1.39 ± 0.03 eV   reaction energy -1.57 ± 0.03 eV  (loss of nitrogen)
- O=CC12C=CC=NC1=CN=N2: barrier 1.84 ± 0.03 eV   reaction energy 1.24 ± 0.03 eV  (ring closure (ring of 5))
- C1=NN2OC2c2cccnc21: barrier 2.15 ± 0.03 eV   reaction energy 1.87 ± 0.03 eV
CCc1ncccc1-c1ccc(C)cc1
- C/C=C1/NC=CC=C1c1ccc(C)cc1: barrier 3.10 ± 0.05 eV   reaction energy 1.07 ± 0.05 eV  (hydrogen shift)
Nc1cccnc1
- N=C1C=NC=CC1: barrier 3.65 ± 0.02 eV   reaction energy 1.26 ± 0.02 eV  (hydrogen shift)
- Nc1cc[c-][nH+]c1: barrier 3.87 ± 0.02 eV   reaction energy 1.96 ± 0.02 eV  ([1,2] hydrogen shift)
- N=C1C=CCN=C1: barrier 4.37 ± 0.02 eV   reaction energy 1.10 ± 0.02 eV  ([1,5] hydrogen shift)
- C1=CC2N=C[C-]1[NH2+]2: barrier 4.99 ± 0.02 eV   reaction energy 4.23 ± 0.02 eV  (ring closure (ring of 5))
C=C(C)c1cccnc1
- CC1=C2C=CC=NC2C1: barrier 2.45 ± 0.03 eV   reaction energy 1.72 ± 0.03 eV  (ring closure (ring of 4))
[SiH3]c1ncccc1-c1ccncc1
- C1=NCC=C2c3cccnc3[SiH2]C12: barrier 2.58 ± 0.04 eV   reaction energy 0.34 ± 0.04 eV
- C1=NC2C=C(C1)c1cccnc1[SiH2]2: barrier 3.01 ± 0.04 eV   reaction energy 2.02 ± 0.04 eV
C=CCc1ncccc1N(C)C
- C=C/C=C1\NC=CC=C1N(C)C: barrier 2.74 ± 0.04 eV   reaction energy 0.59 ± 0.04 eV  (hydrogen shift)
COP(=O)(OC)Oc1ncccc1C1CC1
- CO[PH](=O)OC.O=C1N=CC=CC1=C1CC1: barrier 4.05 ± 0.05 eV   reaction energy 3.10 ± 0.05 eV
Nc1cccnc1OP(=O)(O)O
- O=P([O-])(O)[NH2+]c1cccnc1O: barrier 2.11 ± 0.04 eV   reaction energy 0.81 ± 0.04 eV
OCc1cccnc1CCl
- C=c1cccn/c1=C/Cl.O: barrier 3.67 ± 0.03 eV   reaction energy 1.52 ± 0.03 eV  (loss of water)
- C=O.ClCc1ccccn1: barrier 3.99 ± 0.03 eV   reaction energy 0.88 ± 0.03 eV  (loss of formaldehyde)
- C=C1C=CC(O)N=C1CCl: barrier 4.35 ± 0.03 eV   reaction energy 1.00 ± 0.03 eV  ([1,5] shift of a group)